Computed reactions and their energies (gas phase, no zero-point energy; relative to separate molecules; closed-shell steps only; machine-learned potential, ±4 kJ/mol)

Reactant: C=NCF.P[C@@]12C[C@@H]1CO2
Product: FCNCP[C@@]12C[C@@H]1CO2
Reaction energy: -102 kJ/mol

Reactant: CNNC1=C[S+]1[BH-]1CSCC1O
Product: C[NH+]1C=C(S[BH-]2CSCC2O)N1
Reaction energy: -25 kJ/mol

Reactant: CNNC1=C[S+]1[BH-]1CSCC1O
Product: CNNC12C[S+]1[BH-]1CSCC1O2
Reaction energy: -100 kJ/mol

Reactant: CNNC1=C[S+]1[BH-]1CSCC1O
Product: CN/[NH+]=C1\CS[BH-]2CSCC2O1
Reaction energy: -196 kJ/mol

Reactant: CNNC1=C[S+]1[BH-]1CSCC1O
Product: CNNC1=C[S+]1[BH-](C=O)CSC
Reaction energy: 47 kJ/mol